Calculated barriers (electronic energies, gas phase; relative to separate molecules; closed-shell steps only)

reaction, barrier (kcal/mol)
C=P.CC(=O)OCCN -> CC1(O)CPNCCO1 | 21 ± 1
C=P.CC(=O)OCCN -> C=POC(C)OCCN | 45 ± 1
CS(=O)(=O)CC(=O)OCc1ccc(C(F)(F)F)cc1 -> C=S1(=O)CC(O)(OCc2ccc(C(F)(F)F)cc2)O1 | 73 ± 1
COC(=O)CC(C)C.NO -> CC(C)CC(=O)NO.CO | 37 ± 1
COC(=O)CC(C)C.NO -> CC(C)CC(=O)ON.CO | 45 ± 1
COC(=O)CC(C)C.NO -> CC(C)C.COC(=O)NO | 81 ± 1
C=C1OCCC1(C)N -> C[C@@]12CCO[C@]1(C)N2 | 66 ± 1
C=C1OCCC1(C)N -> C=CC(C)(N)C(C)=O | 70 ± 2
C=C1OCCC1(C)N -> C=C1OCC=C1C.N | 71 ± 1
C=C1OCCC1(C)N -> C=C1CCOC1=C.N | 75 ± 1
C=C1OCCC1(C)N -> C=C(OCC)C(C)=N | 101 ± 1
CCN/C=C/CC(F)CN -> CCN/C=C/C=C\CN.F | 62 ± 1
CCN/C=C/CC(F)CN -> CC/N=C/CCC(F)CN | 64 ± 1
CCN/C=C/CC(F)CN -> CCN/C=C/C/C=C/N.F | 64 ± 1
CCN/C=C/CC(F)CN -> C=C.N/C=C/CC(F)CN | 78 ± 1
CCN/C=C/CC(F)CN -> NC[C@@H](F)CC[C@@H]1CCN1 | 102 ± 1
C1SC1N1CO1.OCBCCCl -> C=[OH+].[S-]C/C=N/COBCCCl | 3 ± 2
O=C(O)c1ccc(S)o1 -> O=C(O)C1=CCC(=S)O1 | 55 ± 1
O=C(O)c1ccc(S)o1 -> O=C=O.Sc1ccco1 | 65 ± 1
O=C(O)c1ccc(S)o1 -> O=C=C1C=CC(O)(S)O1 | 98 ± 1
C1=CCC=C1.CC(=O)NCOC(C)=O -> CC(=O)NCO[C@@](C)(O)[C@@H]1C=C=CC1 | 100 ± 1
CC#Cc1ccc(N(C)C)o1 -> CC#C[C@@H]1C=C[C@@]2(CN2C)O1 | 88 ± 1
C=P.CC(=O)OCCCO -> CPOCCCOC(C)=O | 26 ± 1
C=P.CC(=O)OCCCO -> C=C(OCCCO)OPC | 32 ± 1
C=P.CC(=O)OCCCO -> CC(=O)CPOCCCO | 39 ± 1
C=P.CC(=O)OCCCO -> C=C(OCP)OCCCO | 46 ± 1
C=P.CC(=O)OCCCO -> C=PC(C)(O)OCCCO | 51 ± 1
C=P.CC(=O)OCCCO -> CPCC(=O)OCCCO | 69 ± 1
COC(=O)CS(C)=O.F -> COC(O)(F)CS(C)=O | 35 ± 1
COC(=O)CS(C)=O.F -> CO.CS(=O)CC(=O)F | 40 ± 1
COC(=O)CS(C)=O.F -> CF.COC(=O)CSO | 65 ± 1
COC(=O)CS(C)=O.F -> COC(=O)CF.CSO | 66 ± 1
CC1(OC=S)CCCC1 -> CC1=CCCC1.O=CS | 34 ± 1
CC1(OC=S)CCCC1 -> C[C@@]12CC[C@@H](C1)[C@@H](S)O2 | 69 ± 1
CC1(OC=S)CCCC1 -> C[C@@]12CCC[C@@H]1[C@@H](S)O2 | 78 ± 1